Computed reactions, easiest found (electronic energies, gas phase; reactants and products apart; ±0.03 eV)

Start: CNC.O=C(F)CC(F)F
  CN(C)C(=O)CC(F)F.F   energy change -0.56 eV; Ea = 0.48 eV
  CN(C)C(O)(F)CC(F)F   energy change -0.29 eV; Ea = 1.19 eV  (addition)
  CC(F)F.CN(C)C(=O)F   energy change -0.68 eV; Ea = 2.69 eV

* * *

Start: CNC.C[Si](C)(C)CC(=O)F
  CN(C)C(=O)C[Si](C)(C)C.F   energy change -0.41 eV; Ea = 0.77 eV
  CN(C)C(O)(F)C[Si](C)(C)C   energy change -0.16 eV; Ea = 1.40 eV  (addition)
  CN(C)C(=O)F.C[Si](C)(C)C   energy change -0.40 eV; Ea = 2.93 eV
  CF.CNC(=O)C[Si](C)(C)C   energy change -0.15 eV; Ea = 3.11 eV

* * *

Start: CNC.O=C(O)CCC(=O)F
  CN(C)C(=O)CCC(=O)O.F   energy change -0.51 eV; Ea = 0.69 eV
  CN(C)C(O)(O)CCC(=O)F   energy change 0.05 eV; Ea = 1.52 eV  (addition)

* * *

Start: CNC.O=C(F)CCO
  CN(C)C(=O)CCO.F   energy change -0.55 eV; Ea = 0.72 eV
  CN(C)C(O)(F)CCO   energy change -0.30 eV; Ea = 1.15 eV  (addition)
  C[NH+](C)/C([O-])=C/CO.F   energy change 1.15 eV; Ea = 1.39 eV

* * *

Start: CC(=O)NCC(=O)F.CNC
  CC(=O)NCC(=O)N(C)C.F   energy change -0.64 eV; Ea = 0.80 eV
  CC1=NCC(O)(F)O1.CNC   energy change 0.47 eV; Ea = 0.99 eV
  CC(=O)NCC(O)(F)N(C)C   energy change -0.39 eV; Ea = 1.29 eV  (addition)
  CN(C)C(C)(O)NCC(=O)F   energy change 0.18 eV; Ea = 1.70 eV  (addition)

* * *

Start: CNC.O=C(F)CO
  CN(C)C(=O)CO.F   energy change -0.64 eV; Ea = 0.51 eV
  CNC(F)(CO)OC   energy change -0.20 eV; Ea = 2.54 eV
  CN(C)C(=O)F.CO   energy change -0.44 eV; Ea = 2.81 eV
  C[NH+](C)C(O)(F)[CH-]O   energy change 2.25 eV; Ea = 2.84 eV  (addition)